Easiest reactions found, calculated (gas phase, no zero-point energy; reactants and products apart; closed-shell steps only; machine-learned potential)

# CC1=CCCC(=O)C12CC2
  C/C=C1\C(=O)CCC=C1C   ΔE = -7.5 ± 0.4 kcal/mol   activation energy 55.2 ± 2.1 kcal/mol
  CCC1=C(C)C=CCC1=O   ΔE = -10.9 ± 0.4 kcal/mol   activation energy 63.9 ± 0.4 kcal/mol
  C/C(=C/CC=C=O)C1CC1   ΔE = +31.7 ± 0.4 kcal/mol   activation energy 88.7 ± 0.4 kcal/mol

* * *

# CN(C)/C=C/CN.P
  CN(C)C(P)CCN   ΔE = -18.7 ± 0.6 kcal/mol   activation energy 36.0 ± 0.6 kcal/mol  (addition)
  CN(C)CC(P)CN   ΔE = -20.2 ± 0.6 kcal/mol   activation energy 51.0 ± 0.6 kcal/mol  (addition)
  CN(C)/C=C/CNP.[H][H]   ΔE = +8.8 ± 0.6 kcal/mol   activation energy 61.3 ± 0.6 kcal/mol

* * *

# CC(O)C#CC(C)(C)O
  CC=C=C(O)C(C)(C)O   ΔE = -4.1 ± 0.4 kcal/mol   activation energy 65.2 ± 0.4 kcal/mol  ([1,3] shift of a group)
  C=CC#CC(C)(C)O.O   ΔE = +11.3 ± 0.4 kcal/mol   activation energy 69.8 ± 0.4 kcal/mol  (loss of water)
  CC(O)/C=C1/OC1(C)C   ΔE = +1.1 ± 0.4 kcal/mol   activation energy 78.0 ± 0.4 kcal/mol
  C#CC(C)O.CC(C)=O   ΔE = +11.9 ± 0.4 kcal/mol   activation energy 78.2 ± 0.4 kcal/mol  (loss of acetone)
  CC1O/C1=C/C(C)(C)O   ΔE = +2.7 ± 0.4 kcal/mol   activation energy 78.4 ± 0.4 kcal/mol
  C#CC(C)(C)O.CC=O   ΔE = +15.3 ± 0.4 kcal/mol   activation energy 79.8 ± 0.4 kcal/mol  (loss of acetaldehyde)
  C.CC(=O)C#CC(C)O   ΔE = +9.4 ± 0.4 kcal/mol   activation energy 90.4 ± 0.4 kcal/mol  (loss of methane)